Calculated reaction path (gas phase, no zero-point energy; ±2 kJ/mol)

O=C(O)C(=O)CC[SiH3] → O=C1OC1(O)CC[SiH3]

Start (Å)
O 0.3 -1.2 2.9
C 1.0 -1.3 1.9
O 1.9 -2.2 1.8
C 0.8 -0.5 0.7
O 1.6 -0.7 -0.3
C -0.2 0.6 0.7
C -0.4 1.3 -0.7
Si -1.3 0.3 -2.0
H 2.3 -2.1 0.9
H -1.1 0.2 1.0
H 0.1 1.3 1.5
H 0.6 1.6 -1.1
H -0.9 2.3 -0.5
H -2.7 0.2 -1.5
H -0.8 -1.0 -2.1
H -1.3 1.0 -3.3

Saddle point (Å), 153 kJ/mol above the start
O 0.3 -1.1 2.8
C 0.6 -1.6 1.6
O 0.9 -2.6 1.2
C 0.8 -0.3 0.9
O 2.0 -0.1 0.4
C -0.2 0.8 0.7
C -0.4 1.2 -0.7
Si -1.2 -0.1 -1.8
H 2.5 -1.0 0.5
H -1.1 0.6 1.2
H 0.3 1.7 1.3
H 0.6 1.5 -1.2
H -1.0 2.1 -0.8
H -2.5 -0.4 -1.2
H -0.3 -1.3 -1.7
H -1.3 0.4 -3.2

Product (Å), 125 kJ/mol from the start
O 0.7 -0.9 2.5
C 0.4 -1.6 1.4
O 0.1 -2.7 1.1
C 0.8 -0.2 1.0
O 2.0 0.1 0.6
C -0.2 0.9 0.8
C -0.4 1.2 -0.7
Si -1.0 -0.2 -1.8
H 2.6 -0.7 0.6
H -1.2 0.6 1.2
H 0.2 1.7 1.3
H 0.6 1.6 -1.1
H -1.1 2.0 -0.8
H -2.3 -0.7 -1.2
H -0.0 -1.3 -1.7
H -1.2 0.2 -3.1

Changing bonds at start, saddle and product (Å; atoms numbered as listed): O3–H9 0.97, 2.41, 3.23; O1–C4 2.41, 2.11, 1.56; O5–H9 2.02, 0.98, 0.96